Isomers by computed energy, eV (gas phase, no zero-point energy; best shapes found)

CC1C=CNC=C1  0.00
C[C@H]1[C@@H]2C=NC[C@H]12  0.45 ± 0.02
C[C@H]1[C@H]2C=NC[C@@H]12  0.47 ± 0.02
CC1=C[C@H]2N[C@H]2C1  0.67 ± 0.02

---

CN1CCOCC1  0.00
CCN(C)CC=O  0.13 ± 0.02
C=CN(C)CCO  0.34 ± 0.02
C=[N+](C)[CH-]COC  2.03 ± 0.02
[CH2-]/[O+]=C\CN(C)C  2.96 ± 0.02

---

COC1=C(C)[C@H](Br)[C@H](O)C1  0.00
CO[C@H]1C=CO[C@@]1(C)CBr  0.47 ± 0.03
C[C@]1(CBr)CO[C@@H]1CC=O  0.61 ± 0.03
COC(CC=O)/C(C)=C/Br  0.66 ± 0.03
COC(/C=C\O)/C(C)=C/Br  1.06 ± 0.03

---

C=C/C(=C\C=O)OC  0.00
C=C1COC=C1OC  0.31 ± 0.01
C=C=C(OC)C(C)=O  0.65 ± 0.01
COC#CCCC=O  1.31 ± 0.01
C#C/C(=C\CO)OC  1.36 ± 0.01
C=C=C(OC)C1CO1  1.90 ± 0.01
C#C/C(=C/OC)OC  1.90 ± 0.01